Calculated reactions (electronic energies, gas phase; relative to separate molecules; machine-learned potential)

C=C=C(C)C.S=C(Cl)C1CC1

| product | barrier (kcal/mol) |
|---|---|
| C=C(C)C(=C)C(S)(Cl)C1CC1 | 23.5 ± 0.8 |
| C#CC(C)(C)SC(Cl)C1CC1 | 26.4 ± 0.8 |
| C=CC(C)(C)SC(Cl)=C1CC1 | 35.1 ± 0.8 |
| C=C1CCC=C(Cl)SC1(C)C | 47.6 ± 0.8 |

C=C1COC(=C)C1S

| product | barrier (kcal/mol) |
|---|---|
| C=C1CO[C@@]2(C)S[C@@H]12 | 37.3 ± 0.6 |
| C=C1OC[C@@]2(C)S[C@@H]12 | 52.7 ± 0.6 |
| C=C1CCC(=O)C1S | 53.5 ± 2.1 |
| C#CC(S)C(=C)CO | 85.5 ± 0.6 |

NC1(N2OP2)NO1

| product | barrier (kcal/mol) |
|---|---|
| NC1=[NH+]OPN1[O-] | 26.0 ± 0.6 |
| N/C(=[NH+]/[O-])N1OP1 | 31.8 ± 0.5 |

C1=CC2=C(C1)COC2

| product | barrier (kcal/mol) |
|---|---|
| C1=C2COCC2=CC1 | 29.7 ± 0.3 |
| C1=CC2COCC2=C1 | 31.8 ± 0.4 |
| C=C1CC=CC1C=O | 55.9 ± 0.4 |
| C1=C2CCC=C2CO1 | 75.5 ± 0.3 |